Lowest calculated barriers found (electronic energies, gas phase; reactants and products apart; closed-shell steps only)

From NC1=NCCNC1N

| product | barrier (kJ/mol) | reaction energy (kJ/mol) |
|---|---|---|
| N=C1NCCNC1N | 198 ± 2 | 7 ± 2 |
| N=C/C(N)=N\CCN | 218 ± 2 | 56 ± 2 |
| N.NC1=NCCN=C1 | 247 ± 2 | 50 ± 2 |
| NC1=N[CH-]C[NH2+]C1N | 313 ± 2 | 250 ± 3 |

* * *

From CO[C@@]1(N=O)C(F)=C[C@@]1(O)S

| product | barrier (kJ/mol) | reaction energy (kJ/mol) |
|---|---|---|
| COC(=N/O)/C(F)=C\C(=O)S | 33 ± 3 | -184 ± 3 |
| CO/C([NH+]=O)=C(F)/C=C(/O)[S-] | 69 ± 3 | -130 ± 3 |
| COC1(N=O)C(=O)C=C1F.S | 201 ± 3 | 28 ± 3 |

* * *

From CC[C@@H]1O[C@H]1F.S/N=N/C1CC1

| product | barrier (kJ/mol) | reaction energy (kJ/mol) |
|---|---|---|
| CC(C1OC1F)[NH+]([N-]S)C1CC1 | 228 ± 9 | 86 ± 4 |
| CCC(OCF)S/N=N/C1CC1 | 298 ± 4 | -118 ± 4 |

* * *

From CN(C)/N=C(\F)CN

| product | barrier (kJ/mol) | reaction energy (kJ/mol) |
|---|---|---|
| CN(C)N/C(F)=C\N | 304 ± 2 | 45 ± 2 |
| C=NC.F.N#CCN | 356 ± 2 | 1 ± 2 |

* * *

From CC1(N=C=O)NCCO1

| product | barrier (kJ/mol) | reaction energy (kJ/mol) |
|---|---|---|
| CC1=NCCO1.N=C=O | 80 ± 3 | 18 ± 3 |
| C/C(=N/C=O)NCC=O | 243 ± 3 | 33 ± 3 |
| CC(=O)/N=C1/NCCO1 | 276 ± 3 | -9 ± 3 |

* * *

From C=Nc1onnc1F.O=C(F)N1CN1

| product | barrier (kJ/mol) | reaction energy (kJ/mol) |
|---|---|---|
| C=N[C@@]12ON(N=C1F)[C@](F)(N1CN1)O2 | 160 ± 4 | 100 ± 4 |
| F[C@@]12N=NOC1=NC[C@](F)(N1CN1)O2 | 183 ± 4 | -37 ± 4 |
| C=NC1(N2CN2C(=O)F)ONN=C1F | 223 ± 4 | 18 ± 4 |
| O=C(F)N1N[C@@H]1C/N=C1/ON=N[C@H]1F | 269 ± 4 | -73 ± 4 |

* * *

From CC/C=N/C=C/CO

| product | barrier (kJ/mol) | reaction energy (kJ/mol) |
|---|---|---|
| C/C=C/N/C=C/CO | 292 ± 2 | 8 ± 2 |
| C=C/N=C/CC.C=O | 304 ± 9 | 79 ± 2 |
| C=C=C/N=C/CC.O | 340 ± 2 | 102 ± 2 |

* * *

From C[C@@H]1C(F)=NC[C@@H]1ON

| product | barrier (kJ/mol) | reaction energy (kJ/mol) |
|---|---|---|
| C[C@H]1[C@@H]2CN[C@@]1(F)NO2 | 233 ± 3 | 0 ± 3 |